Easiest calculated reactions found for C/N=C/P(C)C, by partner (gas phase, no zero-point energy; relative to separate molecules; closed-shell steps only; ±0.7 kcal/mol)

| partner | products | barrier (kcal/mol) | reaction energy (kcal/mol) |
|---|---|---|---|
| vinyl alcohol | CNC(CC=O)P(C)C | 15.9 | -22.6 |
| phosphaethene | C=NC(PC)P(C)C | 15.9 | -28.5 |
| imidazole | CN1[C@@H]2N=C[C@@H](N2)[C@@H]1P(C)C | 34.2 | 6.9 |
| methyl vinyl ether | C=N[C@@H]([C@@H](C)OC)P(C)C | 38.7 | -20.8 |
| trimethylamine | CN(C)C(N(C)C)P(C)C | 69.3 | -9.7 |